Calculated relative energies of isomers, kJ/mol (electronic energies, gas phase; best shapes found; from a machine-learned potential, ±2 kJ/mol)

| isomer | energy |
|---|---|
| SC1CCSC=N1 | 0 |
| SC1N=CCCS1 | 21 |
| S=C/N=C\CCS | 73 |
| S/C=N\C=C/CS | 77 |
| S=CCC/N=C/S | 86 |
| S=CCC/N=C\S | 86 |
| C1CSC2SN2C1 | 102 |
| [S-]C1[NH+]=CCCS1 | 108 |

| isomer | energy |
|---|---|
| CC(=O)NCC1(O)CC=CC=N1 | 0 |
| C=CC/C=N\C(=O)CNC(C)=O | 39 |
| CC(=O)NCC1=N[C@H]2C[C@H](C2)O1 | 49 |